Calculated reactions, lowest barriers found (gas phase, electronic energies; reactants and products apart; closed-shell steps only)

# CCCC(=C(C)C)C(C)F
  C=C(C)/C(=C/C)CCC.F   barrier 54.6 ± 0.7 kcal/mol, reaction energy 11.4 ± 0.7 kcal/mol  (loss of hydrogen fluoride)
  C=C.C=C(C(C)C)C(C)F   barrier 61.0 ± 0.7 kcal/mol, reaction energy 27.7 ± 0.7 kcal/mol  (loss of ethylene)
  C=C(C)C(=C)C(C)F.CC   barrier 79.8 ± 2.1 kcal/mol, reaction energy 20.4 ± 0.7 kcal/mol  (loss of ethane)

---

# C=C(N)C1NS1.CC(C=N)C=O
  C[C@@H](C=N)[C@@H](O)CC(=N)[C@H]1NS1   barrier 35.3 ± 0.8 kcal/mol, reaction energy -17.1 ± 0.8 kcal/mol  (addition)
  C=C(N[C@@H](O)[C@H](C)C=N)[C@@H]1NS1   barrier 44.6 ± 0.8 kcal/mol, reaction energy -11.6 ± 0.8 kcal/mol  (addition)
  C[C@@H](C=O)CNCC(=N)[C@H]1NS1   barrier 50.5 ± 0.8 kcal/mol, reaction energy -12.2 ± 0.8 kcal/mol  (addition)
  C=C(NC=O)C1NS1.CCC=N   barrier 65.3 ± 0.8 kcal/mol, reaction energy -11.9 ± 0.8 kcal/mol

---

# CCC(S)C=O.CP(S)OC=S
  CC[C@@H](C=O)S[C@H](S)OP(C)S   barrier 33.6 ± 0.9 kcal/mol, reaction energy -8.0 ± 0.8 kcal/mol  (addition)
  CC[C@@H](C=O)S[C@@H](S)OP(C)S   barrier 34.7 ± 0.8 kcal/mol, reaction energy -9.2 ± 0.8 kcal/mol  (addition)
  CCC(C=O)SC=S.CP(O)S   barrier 44.4 ± 0.9 kcal/mol, reaction energy -4.5 ± 0.8 kcal/mol
  CCC(C=O)SSCOP(C)S   barrier 57.6 ± 0.9 kcal/mol, reaction energy -15.1 ± 0.8 kcal/mol  (addition)

---

# CC(O)/C=C\F.F[C@@H]1O[C@H]1Cl
  C/C(O)=C/[C@H](F)O[C@@H](F)CCl   barrier 59.7 ± 0.8 kcal/mol, reaction energy -46.4 ± 0.8 kcal/mol
  C[C@@H](O)[C@H](CF)[C@@]1(Cl)O[C@H]1F   barrier 88.7 ± 0.8 kcal/mol, reaction energy -28.3 ± 0.8 kcal/mol  (addition)

---

# CC[C@@H](C)[C@](C)(O)[SiH3]
  C=C([SiH3])C(C)CC.O   barrier 62.8 ± 0.6 kcal/mol, reaction energy 7.5 ± 0.6 kcal/mol  (loss of water)
  CCC(C)C(C)=[SiH2].O   barrier 64.7 ± 0.6 kcal/mol, reaction energy 27.1 ± 0.6 kcal/mol  (loss of water)
  CC(=O)[SiH3].CCCC   barrier 88.4 ± 0.6 kcal/mol, reaction energy 11.8 ± 0.6 kcal/mol
  C[C@H](O)[C@H](C)CC[SiH3]   barrier 88.5 ± 0.6 kcal/mol, reaction energy -4.9 ± 0.6 kcal/mol

---

# CC(O)/C=C/F.N#CC=O
  C/C(O)=C\C(F)C(=N)C=O   barrier 32.8 ± 0.7 kcal/mol, reaction energy -22.4 ± 0.7 kcal/mol  (addition)
  C[C@@H](O)[C@@H]1N=C=CO[C@H]1F   barrier 51.0 ± 0.7 kcal/mol, reaction energy 21.6 ± 0.7 kcal/mol  ([4+2] cycloaddition)
  CC(O)/C=C(/F)N=C=CO   barrier 76.4 ± 0.8 kcal/mol, reaction energy 8.7 ± 0.7 kcal/mol  (addition)